Computed reactions, easiest found (gas phase, no zero-point energy; relative to separate molecules; products apart, ions in contact; closed-shell steps only; ±0.6 kcal/mol)

reaction, reaction energy, barrier (kcal/mol)
C=C/C=C(\F)Br.N[C@H]1C[C@]1(S)Cl>>N[C@H]1C[C@@]1(Cl)SCC/C=C(\F)Br,-20,57
C=C/C=C(\F)Br.N[C@H]1C[C@]1(S)Cl>>N[C@H]1[C@@H](C/C=C\[C@@H](F)Br)[C@]1(S)Cl,-24,59
C=C/C=C(\F)Br.N[C@H]1C[C@]1(S)Cl>>N[C@H]1[C@H](C/C=C\[C@@H](F)Br)[C@]1(S)Cl,-23,60
C=CC(=C=O)C(C)CO>>CC(CO)C1=CCC1=O,0,29
C=CC(=C=O)C(C)CO>>C=C[C@H]1C(=O)OC[C@H]1C,-28,48
C=CC(=C=O)C(C)CO>>C=C/C(C=O)=C/C.C=O,+19,55
C=CC(=C=O)C(C)CO>>C[C@H]1CO[C@@H](C)C1=C=O,-9,58
C=CC(=C=O)C(C)CO>>C/C=C1\C(=O)OCC1C,-33,60
C=CC(=C=O)C(C)CO>>C/C=C1/C(=O)C1(C)CO,+26,69
C=CC(=C=O)C(C)CO>>CC1COCCC1=C=O,-10,73
C=CC(N)(O)CCCl>>C=CC(=O)CCCl.N,+6,38
C=CC(N)(O)CCCl>>C=CC(=N)CCCl.O,+10,53
C=CC(N)(O)CCCl>>C=C/C(N)=C/CCl.O,+9,59
C=CC(N)(O)CCCl>>C/C=C(/N)O.C=CCl,+22,60
C=CC(N)(O)CCCl>>C=C/C(N)=C\CCl.O,+11,62
C=CC(N)(O)CCCl>>C=CC([NH3+])(O)C=C.[Cl-],+33,65
C=CC(N)(O)CCCl>>C=[C-]C([NH3+])(O)CCCl,+69,71
C=CC(N)(O)CCCl>>C=CC(N)=O.CCCl,-4,72
C=CC(N)(O)CCCl>>C[C@H]1N[C@@]1(O)CCCl,+8,79
C=CC(N)(O)CCCl>>C=C.N=C(O)CCCl,+10,94